Retro-[2+2] cycloaddition, calculated (gas phase, no zero-point energy; products apart; closed-shell steps only; from a machine-learned potential)

(reaction energy, barrier; kJ/mol)
O=NC1(F)COP1Br>>C=C(F)N=O.O=PBr  0 ± 2  157 ± 3
CC[C@@H]1O[C@@](C)(N)[C@H]1CO>>C/C(N)=C/CO.CCC=O  44 ± 3  160 ± 3
CO[C@@H]1CO[C@@]1(C)N>>C=O.CO/C=C(\C)N  82 ± 2  173 ± 2
CCC1(C)CC(=O)S1>>C=C(C)CC.O=C=S  13 ± 2  183 ± 3
C[C@@]12OC[C@@H]1C(=S)N2N>>C=O.CC1=CC(=S)N1N  126 ± 3  198 ± 3
O=C1S[C@@H]([SiH3])[C@@H]1S>>O=C=S.[SiH3]/C=C/S  -9 ± 2  198 ± 2
CC12OCN1S2>>C=O.CC1=NS1  43 ± 2  202 ± 2
FC#CC1CCS1>>C=CC#CF.C=S  115 ± 2  209 ± 9
C=C=C1OCC1=C=S>>C=C=C=C=C=S.C=O  66 ± 2  214 ± 9
B/N=C1/CNC1O>>BN=C=C.N=CO  28 ± 2  235 ± 9
O=C1SCC1(F)Cl>>C=C(F)Cl.O=C=S  -5 ± 2  239 ± 2
CC[C@H]1C[C@@H](C)C1>>C=CC.C=CCC  92 ± 1  287 ± 8